Computed activation energies (gas phase, electronic energies; relative to separate molecules; from a machine-learned potential)

From Brc1ccccn1.C1=CCC=C1
- Br[C@]12N=CC=C[C@H]1[C@H]1C=C[C@@H]2C1: barrier 31 ± 1 kcal/mol  ([4+2] cycloaddition)
- BrC1=C[C@H]2[C@@H](C=N1)[C@@H]1C=C[C@H]2C1: barrier 31 ± 1 kcal/mol  ([4+2] cycloaddition)
- Br[C@]12N=CC=C[C@H]1[C@@H]1C=C[C@H]2C1: barrier 32 ± 1 kcal/mol  ([4+2] cycloaddition)
- BrC1=CC=C[C@H]2[C@@H]3C=C[C@@H](C3)N12: barrier 36 ± 1 kcal/mol  ([4+2] cycloaddition)
- BrC1=C[C@H]2C=CN1[C@@H]1C=CC[C@H]21: barrier 37 ± 1 kcal/mol  ([4+2] cycloaddition)
- Brc1cccc(C2C=CCC2)n1: barrier 43 ± 1 kcal/mol  (addition)
- Brc1cc(C2C=CCC2)ccn1: barrier 46 ± 1 kcal/mol  (addition)
- BrC1(C2C=CC=C2)CC=CC=N1: barrier 50 ± 1 kcal/mol  (addition)
- BrC1=CC=CCN1C1C=CC=C1: barrier 54 ± 2 kcal/mol  (addition)

From C=[N+](C)[O-].O=C(O)c1ccccn1
- CN1C[C@H]2C=CC=N[C@@]2(C(=O)O)O1: barrier 27 ± 1 kcal/mol  ([3+2] cycloaddition)
- CN(O)Cc1ccnc(C(=O)O)c1: barrier 42 ± 1 kcal/mol  (addition)
- C=NO.COC(=O)c1ccccn1: barrier 65 ± 1 kcal/mol
- C=NOC(=O)c1ccccn1.CO: barrier 99 ± 1 kcal/mol

From C=[N+](C)[O-].N#CCc1ccccn1
- CN1CN=C(Cc2ccccn2)O1: barrier 15 ± 1 kcal/mol  ([3+2] cycloaddition)
- CN(O)CN1C=CC=C/C1=C\C#N: barrier 26 ± 1 kcal/mol  (addition)